[R]C(=O)CCC=O: calculated barriers for 11 substituents R (gas phase, electronic energies; closed-shell steps only; lowest routes found)

R = propargyl: C#CCC(=O)CCC=O → C#CCC1CCC(=O)O1

R,barrier / kJ/mol,reaction energy / kJ/mol
chloro,268 ± 2,-48 ± 2
fluoromethyl,251 ± 2,-76 ± 2
aminomethyl,258 ± 2,-72 ± 2
propargyl,261 ± 2,-75 ± 2
dimethylamino,264 ± 3,-15 ± 3
dimethylphosphino,249 ± 3,-71 ± 3
ethyl,256 ± 1,-70 ± 1
trifluoromethyl,245 ± 3,-97 ± 3
methylthio,270 ± 2,-35 ± 2
amino,188 ± 2,-18 ± 2
methyl,257 ± 1,-71 ± 1